Computed reactions, easiest found (gas phase, no zero-point energy; reactants and products apart; closed-shell steps only)

Start: C=CC1(C)C=C(C)CC1=N

| product | barrier (kJ/mol) | reaction energy (kJ/mol) | kind |
|---|---|---|---|
| C=C1CC(=N)[C@]2(C)[C@@H](C)[C@H]12 | 302 ± 3 | 17 ± 3 |  |

Start: CC1SC1(Br)Br.NC(O)=C=C=S

| product | barrier (kJ/mol) | reaction energy (kJ/mol) | kind |
|---|---|---|---|
| CC(C(=C=S)C(=N)O)C(S)(Br)Br | 145 ± 4 | -114 ± 4 |  |
| C[C@]1([C@@](N)(O)C=C=S)SC1(Br)Br | 196 ± 4 | -55 ± 4 | addition |

Start: CC(N)(F)C(=C=O)PO

| product | barrier (kJ/mol) | reaction energy (kJ/mol) | kind |
|---|---|---|---|
| CC(N)(F)/C(C=O)=P\O | 141 ± 3 | 16 ± 3 | [1,3] hydrogen shift |
| C/C(F)=C(/PO)C(N)=O | 169 ± 3 | -32 ± 3 | [1,3] shift of a group |
| CC(=N)C(=C=O)PO.F | 173 ± 3 | 54 ± 3 | loss of hydrogen fluoride |
| CC(=N)F.OC#CPO | 209 ± 3 | 212 ± 3 |  |
| CC(N)(F)C=C=O.O=P | 216 ± 3 | 143 ± 3 |  |
| C[C@](N)(F)[C@H]1C(=O)P1O | 241 ± 3 | 50 ± 3 |  |
| C[C@]1(F)NC(=O)[C@@H]1PO | 301 ± 3 | -28 ± 3 |  |
| CC(N)(F)C1=C(O)P1O | 313 ± 3 | 70 ± 3 |  |
| C.N=C(F)C(=C=O)PO | 463 ± 3 | 66 ± 3 | loss of methane |

Start: FSC1=NCCC1

| product | barrier (kJ/mol) | reaction energy (kJ/mol) | kind |
|---|---|---|---|
| FC12CCCN1S2 | 298 ± 9 | 28 ± 2 |  |
| F.S=C1CCC=N1 | 306 ± 2 | -24 ± 2 | loss of hydrogen fluoride |
| FCCCN=C=S | 329 ± 9 | -60 ± 2 |  |
| C=CC(N=C)SF | 372 ± 2 | 111 ± 2 |  |
| C=C(/N=C\C)SF | 379 ± 2 | 81 ± 2 |  |
| C=N/C(=C\C)SF | 381 ± 2 | 81 ± 2 |  |

Start: C=C1CC(=O)N(O)C1C

| product | barrier (kJ/mol) | reaction energy (kJ/mol) | kind |
|---|---|---|---|
| C=CC(=C)C/C(O)=N/O | 284 ± 3 | 71 ± 3 |  |
| C=C1CC(=O)N=C1C.O | 287 ± 3 | -101 ± 3 | loss of water |
| C=C1C=C([O-])[NH+](O)C1C | 305 ± 3 | 102 ± 3 | hydrogen shift |
| C=C1C=C(O)N(O)C1C | 313 ± 3 | 70 ± 3 | [1,3] hydrogen shift |
| C=C(CC=O)/C(C)=N/O | 343 ± 3 | 66 ± 3 |  |
| C[C@H]1N2O[C@@]1(C)CC2=O | 363 ± 3 | 105 ± 3 |  |

Start: C[C@]1(Br)C=CCC[C@]1(C)O

| product | barrier (kJ/mol) | reaction energy (kJ/mol) | kind |
|---|---|---|---|
| Br.C=C1C=CCCC1(C)O | 170 ± 3 | 75 ± 3 | loss of hydrogen bromide |
| C[C@]12CCC[C@H](Br)[C@@]1(C)O2 | 281 ± 3 | 35 ± 3 |  |
| C=C1CCC=CC1(C)Br.O | 284 ± 3 | 63 ± 3 | loss of water |
| C[C@]12CC[C@H](C[C@]1(C)Br)O2 | 313 ± 3 | -15 ± 3 |  |
| CC(=O)CC/C=C\C(C)Br | 369 ± 3 | 38 ± 3 |  |
| C.CC1(Br)C=CCCC1=O | 371 ± 3 | 39 ± 3 | loss of methane |
| CC/C=C\C(C)(Br)C(C)=O | 372 ± 3 | 50 ± 3 |  |